Easiest reactions found, calculated (gas phase, electronic energies; relative to separate molecules; ±0.04 eV)

Reactant: C=CSSCC.Cc1[nH+][c-]co1
Product: CCSS[C@H]1C[C@@]2(C)N[C][C@@H]1O2
Barrier: 0.58 eV
Reaction energy: -1.19 eV